Isomers, calculated energies in eV (gas phase, no zero-point energy; best shapes found; machine-learned potential, ±0.03 eV)

| isomer | energy |
|---|---|
| SC1CCOC12OCO2 | 0.00 |
| C=CC(S)C1(O)OCO1 | 0.40 |
| OCCC(S)=C1OCO1 | 0.90 |

---

| isomer | energy |
|---|---|
| O=C(O)C(=S)CO | 0.00 |
| O=C(O)C1(S)CO1 | 0.62 |
| OC1(O)SC12CO2 | 1.89 |

---

| isomer | energy |
|---|---|
| CC(C)=C1BSCCOC1 | 0.00 |
| C=C([BH-]1[SH+]C1C=O)C(C)C | 0.70 |
| CC(C)=C1BC(S)COC1 | 0.79 |
| CC(C)C12COC1C1[SH+][BH-]12 | 1.91 |

---

| isomer | energy |
|---|---|
| ClC1CC=C=CCC1 | 0.00 |
| C=CC#CCCCCl | 0.08 |
| CC=C=C=CCCCl | 0.47 |
| ClC1CCC#CCC1 | 0.54 |